Computed reactions and their energies (gas phase, electronic energies; reactants and products apart; closed-shell steps only; from a machine-learned potential, ±3 kJ/mol)

# CNC(=N)OC1=NOCO1
→ CNC#N.O=C1NOCO1: reaction energy +14 kJ/mol
→ C/N=C(/N)OC1=NOCO1: reaction energy +11 kJ/mol  ([1,3] hydrogen shift)
# C=C/C=C/OC.O=S(=O)(Cl)C[SiH3]
→ COC(Cl)/C=C\COS(=O)C[SiH3]: reaction energy -18 kJ/mol
→ C=CC(COC)OS(=O)(Cl)=C[SiH3]: reaction energy +130 kJ/mol  (addition)
# CN(C)CC(=O)N(C)CCl
→ CN(C)/C=C(\O)N(C)CCl: reaction energy +60 kJ/mol  ([1,3] hydrogen shift)
→ CN(C)/C=C(\[O-])[NH+](C)CCl: reaction energy +180 kJ/mol  ([1,3] hydrogen shift)
→ C/N=C(\CN(C)C)OCCl: reaction energy +80 kJ/mol  ([1,3] shift of a group)
→ C=NCCl.CN(C)CC=O: reaction energy +152 kJ/mol
→ C/N=C/Cl.CN(C)C.[C-]#[O+]: reaction energy +143 kJ/mol
# CN(CC1CO1)C(=O)CCC#N
→ CC(=O)CN(C)C(=O)CCC#N: reaction energy -121 kJ/mol
→ CN(CCC=O)C(=O)CCC#N: reaction energy -89 kJ/mol
→ CN(/C=C/CO)C(=O)CCC#N: reaction energy -56 kJ/mol
→ CN(C[C@@H]1CO1)C(=O)[C@H]1CC1=N: reaction energy +160 kJ/mol
→ CN(C[C@@H]1CO1)C(=O)[C@@H]1CC1=N: reaction energy +160 kJ/mol